Isomers by computed energy, kJ/mol (electronic energies, gas phase; best shapes found; ±2 kJ/mol)

CC/C=C\OCOCCCl  0
C=C(C)COCOCCCl  5
CC/C=C/OCOCCCl  7
ClCCOCOCC1CC1  48

---

COC(=N)C(Cl)C(C)=O  0
C=C(O)C(Cl)C(=N)OC  41
COC1=N[C@@](C)(O)[C@H]1Cl  56

---

C=NC(N)C(N)=O  0
C=NC(N)C(=N)O  62
C=N/C(N)=C(/N)O  71

---

C=C1SNCC1(C)OC  0
COC(C)(C=N)C(C)=S  6
C=C(S)C(C)(C=N)OC  25
C=NS/C(C)=C(\C)OC  57
CO[C@@]1(C)CN2S[C@]21C  97

---

NC1CC=COC1=O  0
O=C[C@@H]1C=C[C@@H](O)N1  67
N/C(C=O)=C/C=C\O  78
NC(C=O)/C=C\C=O  94
N[C@@H]1CO[C@H]1C=C=O  169
N[C@@H]1[C@@H](O)[C@H]1C=C=O  173
N[C@@H]1C(=O)[C@H]1/C=C\O  202

---

CC(=O)C(C=O)/C=C/C(C)C  0
CC(C)C(/C=C/C=O)CC=O  10
CC(C)C(/C=C\C=O)CC=O  22
CC(C)/C=C/C(C=O)=C\CO  48
CC(C)/C=C/C(=C/O)C1CO1  109
CC(C)/C=C/[C@@H](C=O)[C@H]1CO1  118